Calculated start, saddle point and product (gas phase, electronic energies; ±0.5 kcal/mol)

C/C(=C\CCO)P(C)CN → C/P=C(\C)CCCO.C=N

Reactant (Å):
C -0.644 -1.488 0.409
C 0.061 -0.207 0.057
C -0.439 0.740 -0.757
C -1.758 0.730 -1.467
C -1.588 0.678 -2.975
O -0.922 1.867 -3.378
P 1.690 0.170 0.797
C 2.447 -1.504 0.927
C 1.163 0.365 2.571
N 0.373 1.562 2.837
H -0.671 -1.638 1.489
H -1.668 -1.515 0.046
H -0.117 -2.343 -0.015
H 0.184 1.605 -0.960
H -2.306 1.645 -1.228
H -2.378 -0.111 -1.160
H -2.570 0.607 -3.453
H -1.005 -0.205 -3.249
H -0.730 1.808 -4.314
H 1.833 -2.207 1.490
H 3.411 -1.407 1.425
H 2.627 -1.906 -0.070
H 2.070 0.397 3.179
H 0.598 -0.510 2.900
H 0.912 2.387 2.605
H -0.435 1.577 2.227

Transition state (Å), 45 kcal/mol above it:
C -0.399 -1.603 -0.126
C 0.359 -0.308 -0.179
C -0.347 0.931 -0.273
C -1.747 1.003 -0.847
C -1.768 0.871 -2.357
O -1.060 1.980 -2.897
P 1.980 -0.119 0.377
C 2.485 -1.823 0.878
C 1.094 0.555 2.451
N 0.026 1.346 2.313
H -0.850 -1.730 0.863
H -1.207 -1.627 -0.855
H 0.246 -2.458 -0.307
H 0.277 1.766 -0.590
H -2.194 1.963 -0.584
H -2.384 0.230 -0.415
H -2.800 0.865 -2.719
H -1.291 -0.068 -2.657
H -0.968 1.853 -3.842
H 1.768 -2.301 1.544
H 3.444 -1.756 1.389
H 2.622 -2.453 -0.001
H 2.049 0.971 2.757
H 0.903 -0.465 2.768
H 0.323 2.319 2.264
H -0.423 1.158 0.977

Product (Å), at 21 kcal/mol:
C -0.680 -1.316 0.474
C 0.176 -0.177 0.007
C -0.541 1.135 -0.168
C -1.602 1.112 -1.276
C -1.010 0.902 -2.651
O -0.206 2.037 -2.948
P 1.823 -0.208 -0.317
C 2.330 -1.957 0.018
C 0.744 0.300 3.226
N -0.424 0.778 3.382
H -1.248 -1.001 1.353
H -1.405 -1.591 -0.295
H -0.109 -2.204 0.727
H 0.174 1.929 -0.387
H -2.134 2.065 -1.274
H -2.342 0.333 -1.082
H -1.809 0.797 -3.390
H -0.406 -0.009 -2.665
H 0.342 1.835 -3.707
H 2.249 -2.198 1.078
H 3.373 -2.068 -0.273
H 1.736 -2.672 -0.548
H 1.662 0.884 3.279
H 0.847 -0.762 3.021
H -0.372 1.779 3.564
H -1.031 1.376 0.780

Changing bonds at start, saddle and product (Å; atoms numbered as listed): P7–C9 1.86, 2.35, 3.74; N10–H26 1.01, 1.42, 2.74; C3–H26 3.10, 1.27, 1.09


C=C(CC)/C(CC)=C(/C)O → CC/C(C)=C(\CC)C(C)=O ([1,5] hydrogen shift)

Reactant (Å):
C -0.410 -0.825 -2.120
C -0.442 0.010 -1.073
C -1.195 1.315 -1.146
C -2.260 1.435 -0.059
C 0.256 -0.295 0.204
C 1.228 0.751 0.687
C 2.400 0.941 -0.274
C -0.015 -1.433 0.871
C 0.572 -1.899 2.161
O -0.930 -2.352 0.437
H -0.935 -0.590 -3.037
H 0.163 -1.743 -2.089
H -0.487 2.142 -1.048
H -1.648 1.406 -2.132
H -2.984 0.624 -0.138
H -1.811 1.382 0.932
H -2.796 2.379 -0.142
H 1.605 0.495 1.674
H 0.705 1.704 0.804
H 3.077 1.717 0.081
H 2.050 1.224 -1.266
H 2.962 0.014 -0.375
H 1.023 -2.880 2.016
H -0.219 -2.011 2.901
H 1.324 -1.223 2.550
H -1.293 -2.035 -0.399

Transition state (Å), 25 kcal/mol above it:
C -1.088 -1.078 -1.835
C -0.550 -0.037 -1.042
C -1.131 1.347 -1.205
C -2.231 1.614 -0.177
C 0.327 -0.314 0.028
C 1.076 0.780 0.750
C 2.496 0.942 0.209
C 0.270 -1.614 0.571
C 0.834 -1.938 1.928
O -0.379 -2.572 0.018
H -1.920 -0.817 -2.477
H -0.383 -1.764 -2.299
H -0.347 2.098 -1.113
H -1.539 1.439 -2.210
H -3.031 0.881 -0.281
H -1.843 1.541 0.838
H -2.659 2.607 -0.313
H 1.113 0.579 1.820
H 0.549 1.727 0.654
H 3.035 1.735 0.727
H 2.473 1.180 -0.854
H 3.059 0.015 0.322
H 1.044 -3.003 1.974
H 0.099 -1.702 2.700
H 1.745 -1.383 2.140
H -1.083 -2.008 -0.847

Product (Å), at -8 kcal/mol:
C -1.434 -1.181 -1.562
C -0.652 -0.124 -0.835
C -0.987 1.281 -1.269
C -2.197 1.835 -0.517
C 0.245 -0.369 0.146
C 0.966 0.732 0.887
C 2.389 0.936 0.370
C 0.592 -1.770 0.530
C 1.052 -2.026 1.948
O 0.526 -2.695 -0.257
H -2.402 -0.775 -1.858
H -0.908 -1.475 -2.472
H -0.135 1.947 -1.141
H -1.208 1.259 -2.338
H -3.064 1.188 -0.646
H -1.989 1.902 0.550
H -2.461 2.828 -0.878
H 1.001 0.492 1.950
H 0.412 1.665 0.813
H 2.907 1.710 0.934
H 2.374 1.229 -0.681
H 2.970 0.017 0.443
H 1.103 -3.099 2.103
H 0.378 -1.572 2.673
H 2.043 -1.596 2.106
H -1.581 -2.082 -0.978

Changing bonds at start, saddle and product (Å; atoms numbered as listed): O10–H26 0.96, 1.25, 2.31; C1–H26 2.28, 1.36, 1.08


CC(C)(O)C(=[NH2+])O → CC1(C)OC1=[NH2+].O (loss of water)

Reactant (Å):
C -0.145 -0.833 -1.328
C 0.008 -0.428 0.134
C 1.450 -0.506 0.619
O -0.842 -1.189 0.978
C -0.543 0.977 0.317
N 0.037 2.033 -0.165
O -1.639 1.130 0.965
H 0.466 -0.211 -1.979
H -1.184 -0.767 -1.649
H 0.197 -1.861 -1.441
H 2.114 0.118 0.022
H 1.521 -0.211 1.664
H 1.789 -1.536 0.526
H -1.910 0.235 1.269
H -0.952 -2.079 0.633
H -0.377 2.944 -0.027
H 0.905 1.965 -0.670

Transition state (Å), 42 kcal/mol above it:
C -0.161 -0.757 -1.414
C 0.277 -0.075 -0.208
C 1.426 -0.489 0.582
O -1.060 -1.551 1.190
C -0.399 1.224 0.146
N 0.158 2.373 -0.240
O -1.423 1.080 0.783
H 0.380 -0.230 -2.220
H -1.220 -0.594 -1.607
H 0.113 -1.805 -1.435
H 2.257 0.111 0.171
H 1.325 -0.189 1.623
H 1.662 -1.541 0.475
H -1.776 -0.977 1.477
H -1.363 -2.454 1.317
H -0.309 3.233 -0.000
H 1.008 2.418 -0.772

Product (Å), at 34 kcal/mol:
C -0.229 -0.416 -1.349
C 0.231 0.364 -0.169
C 1.252 -0.206 0.749
O -0.677 -2.902 0.797
C -0.221 1.708 0.015
N -0.076 2.972 -0.210
O -1.054 1.029 0.672
H 0.617 -0.518 -2.030
H -1.047 0.073 -1.871
H -0.525 -1.409 -1.016
H 2.178 -0.326 0.184
H 1.441 0.436 1.605
H 0.918 -1.190 1.072
H -1.448 -2.966 1.364
H -0.420 -3.815 0.647
H -0.727 3.636 0.186
H 0.682 3.309 -0.782

Bond lengths, start to saddle to product (Å; atoms in order): C2–O4 1.42, 2.43, 3.52; O7–H14 0.98, 2.20, 4.07; C2–O7 2.42, 2.28, 1.67; O4–H14 1.80, 0.96, 0.96